Calculated reactions (gas phase, no zero-point energy; products apart)

C[C@@H:1]1[CH2:2][C@:3]1(CO)[Br:4] → C[CH:1]([C:3](CO)=[CH2:2])[Br:4] (rearrangement): broken C1–C2, C3–Br4; formed C1–Br4; barrier 49.8 ± 2.1 kcal/mol, reaction energy -6.6 ± 0.5 kcal/mol

C[C@@H]1C[C@@:1]1([Br:2])[CH2:3]O → CC1C/[C:1]1=[CH:3]\O.[BrH:2] (loss of hydrogen bromide): broken C1–Br2, C3–H4; formed Br2–H4; barrier 63.1 ± 0.6 kcal/mol, reaction energy 27.4 ± 0.5 kcal/mol

C[C@@H]1[CH2:1][C@:2]1(CO)[Br:3] → CC1[CH:1]=[C:2]1CO.[BrH:3] (loss of hydrogen bromide): broken C1–H4, C2–Br3; formed Br3–H4; barrier 73.0 ± 0.5 kcal/mol, reaction energy 45.9 ± 0.5 kcal/mol

C[C@@H]1[CH2:1][C@@:2]1(Br)[CH2:3][OH:4] → CC([CH2:1][OH:4])[C:2](Br)=[CH2:3] (rearrangement): broken C1–C2, C3–O4; formed C1–O4; barrier 76.7 ± 0.5 kcal/mol, reaction energy -6.0 ± 0.5 kcal/mol

C[C@@H:1]1C[C@@:2]1(Br)[CH2:3][OH:4] → C[C@@H:1]1C[C@@:2](Br)([OH:4])[CH2:3]1 (rearrangement): broken C1–C2, C3–O4; formed C1–C3, C2–O4; barrier 91.4 ± 2.1 kcal/mol, reaction energy -7.7 ± 0.5 kcal/mol

C=[C:1]=NC(C(C)CC)=[CH2:2] → C=[C:1]1N=C(C(C)CC)[CH2:2]1 (ring closure (ring of 4)): formed C1–C2; barrier 35.6 ± 0.6 kcal/mol, reaction energy -4.2 ± 0.6 kcal/mol

CCC(C)C(N=C=[CH2:1])=[CH2:2] → CCC(C)[C-]1[N+]#C[CH2:1][CH2:2]1 (ring closure (ring of 5)): formed C1–C2; barrier 55.5 ± 0.6 kcal/mol, reaction energy 36.7 ± 2.1 kcal/mol

C=C=NC(=[CH2:1])[CH:2](C)[CH2:3][CH3:4] → C=C=N/C([CH3:1])=[CH:2]\C.[CH2:3]=[CH2:4] (loss of ethylene): broken C2–C3, C4–H5; formed C1–H5; barrier 58.1 ± 0.7 kcal/mol, reaction energy 23.2 ± 0.6 kcal/mol

C=C(C(C)[CH2:4]C)[N:3]=[C:2]=[CH2:1] → C=C1[C@@H](C)[C@H:4](C)[C@@H:2]2[CH2:1][N:3]12 (rearrangement): broken C4–H5; formed C1–N3, C2–C4, C2–H5; barrier 66.1 ± 0.7 kcal/mol, reaction energy -7.6 ± 0.6 kcal/mol

C=C=N[C:1](C(CC)[CH3:3])=[CH2:2] → C=C=N[C@@:1]1([CH3:2])[C@H](CC)[CH2:3]1 (rearrangement): broken C3–H4; formed C1–C3, C2–H4; barrier 80.2 ± 2.1 kcal/mol, reaction energy 6.3 ± 0.6 kcal/mol

PC1=C(Cl)[P:2](S)[NH:1]1 → PC(/C(Cl)=[P:2]/S)=[NH:1] (ring opening): broken N1–P2; barrier 18.1 ± 0.5 kcal/mol, reaction energy 4.8 ± 0.5 kcal/mol

PC1=[C:4](Cl)[P:2]([SH:3])[NH:1]1 → PC(=[NH:1])[CH:4](Cl)[P:2]=[S:3] (rearrangement): broken N1–P2, S3–H5; formed C4–H5; barrier 29.9 ± 0.5 kcal/mol, reaction energy -0.9 ± 0.5 kcal/mol

SP1C(Cl)=C([PH2:1])[NH:2]1 → SP1[C-](Cl)C(=[PH:1])[NH2+:2]1 ([1,3] hydrogen shift): broken P1–H3; formed N2–H3; barrier 54.3 ± 0.5 kcal/mol, reaction energy 24.0 ± 0.5 kcal/mol